Isomers, calculated energies in kcal/mol (electronic energies, gas phase; best shapes found; ±0.7 kcal/mol)

isomer,energy
CC(C)=C=C(C)OC[SiH2]O,0.0
C/C([SiH2]C=O)=C(\O)C(C)C,7.7
CC(C)C(=O)C1(C)OC[SiH2]1,14.1
C=C([SiH2]CO)C(O)=C(C)C,14.4
CC(C)=C(O)C1(C)OC[SiH2]1,22.7